Isomers, calculated energies in kcal/mol (gas phase, electronic energies; best shapes found; ±0.6 kcal/mol)

isomer,energy
C/C=C1\CP1O,0.0
C=C(O)/P=C/C,7.7
CC1C(=O)P1C,8.3
C=P/C(O)=C\C,9.1
CCP1CC1=O,10.3
C[C@H]1P2C[C@@]12O,12.5

---

isomer,energy
C=C(C)CC(=O)Cc1ccccc1,0.0
C=C(C)C(C=O)Cc1ccccc1,4.9
C=C(C)[C@H]1O[C@H]1Cc1ccccc1,23.7

---

isomer,energy
CC(=N)C(=O)OC=N,0.0
CC1=NNCOC1=O,7.8
C=NNC(=C)C(=O)O,16.6
C=C1NNCOC1=O,20.3
CC12NN1COC2=O,22.1
C=[NH+]NC(=C)C(=O)[O-],60.1

---

isomer,energy
O=C(O)CCC(=O)c1cccs1,0.0
O=C(O)CC(=O)Cc1cccs1,5.2
O=C(O)CC(=O)/C=C1\CC=CS1,19.3
O=C(O)C[C@H]1O[C@@H]1c1cccs1,29.9

---

isomer,energy
NC(=O)CC(=O)Br,0.0
NC(=O)C(Br)C=O,13.3
NC(=O)[C@H]1O[C@@H]1Br,31.8

---

isomer,energy
C=C(CC=O)N[SiH2]C,0.0
C=C(N)C[C@H]1O[Si@@H]1C,10.3
C[SiH2]C(=O)CC(C)=N,13.3
C=C(N)CC(=O)[SiH2]C,16.0
C[SiH2]C1CC(=N)CO1,18.5
C=C(N)/C=C(/O)[SiH2]C,21.1
C[SiH2]C1(O)CC(=N)C1,28.9
C=C(N)C/C(O)=[SiH]\C,42.4